Computed reactions, easiest found (gas phase, no zero-point energy; products in contact; closed-shell steps only; from a machine-learned potential)

product, barrier, reaction energy (kcal/mol)

From O=C([O-])CCCCO
[O-]/C(O)=C\CCCO	58.3 ± 0.4	+26.4 ± 0.3
C=CCCC(=O)[O-].O	81.4 ± 0.3	+6.7 ± 0.3
O=C1CCCCO1.[OH-]	83.6 ± 0.4	+34.1 ± 0.3
O=C1CCO1.[CH2-]CO	89.2 ± 0.3	+84.7 ± 0.4

* * *

From CCC(CNC(C)=O)C(=O)[O-]
CC/C(CNC(C)=O)=C(/[O-])O	56.9 ± 0.8	+25.2 ± 0.8
CC/C(CNC(C)=O)=C(\[O-])O	60.9 ± 0.8	+28.5 ± 0.8
CC/C=C(\[O-])OCNC(C)=O	103.8 ± 0.8	+36.8 ± 0.8

* * *

From O=C([O-])CCC1CCC1
[CH2-]CCC1CCC(=O)O1	57.3 ± 0.4	+46.9 ± 0.4
[CH2-]CC1CCC(=O)OC1	59.8 ± 0.4	+49.0 ± 0.4
[CH2-]CC/C=C\CC(=O)O	60.6 ± 0.4	+58.8 ± 0.4
O=C1CC[CH-]CCCO1	86.5 ± 2.0	+53.9 ± 2.0

* * *

From O=C([O-])C(CC1CCC1)[N+](=O)[O-]
O=C=O.[O-][N+]([O-])=CCC1CCC1	17.1 ± 0.8	+15.6 ± 0.8
O=C1OC1CC1CCC1.O=N[O-]	40.2 ± 0.8	+36.2 ± 0.8
O=C(O)C(CC1CCC1)=[N+]([O-])[O-]	65.0 ± 0.8	-5.5 ± 0.8

* * *

From CC(C)(C)C(Cc1cccs1)C(=O)[O-]
CC(C)(C)/C(Cc1cccs1)=C(/[O-])O	54.5 ± 1.0	+25.1 ± 1.0
CC(C)(C)[C@H]1CC2=C[CH-][C@@H](OC1=O)S2	63.5 ± 1.1	+63.2 ± 1.1
CC(C)(C)[CH-]Cc1cccs1.O=C=O	69.7 ± 2.3	+68.5 ± 2.3

* * *

From COCC(C)C(=O)[O-]
CC1COC1=O.C[O-]	44.3 ± 0.3	+41.4 ± 0.3
C=CC.COC(=O)[O-]	50.3 ± 0.3	+10.6 ± 0.3
COC/C(C)=C(/[O-])O	53.0 ± 0.4	+19.8 ± 0.4
C=CCOC.O=[C-]O	72.0 ± 0.3	+60.6 ± 0.4
COC(=O)C(C)C[O-]	76.2 ± 0.3	+27.2 ± 0.3

* * *

From CC(=O)CC(C)C(=O)[O-]
C=C([O-])CC(C)C(=O)O	18.3 ± 0.4	+15.3 ± 0.4
C/C([O-])=C/C(C)C(=O)O	18.8 ± 0.4	+13.3 ± 0.4
C/C([O-])=C\C(C)C(=O)O	19.9 ± 0.4	+17.3 ± 0.4
CC1=C([O-])OC(C)(O)C1	39.0 ± 0.5	+24.4 ± 0.4
CC(=O)C/C(C)=C(\[O-])O	55.0 ± 0.4	+21.6 ± 0.4
C=CC.C[C-]=O.O=C=O	82.2 ± 0.4	+67.6 ± 0.4

* * *

From Cc1ccc(C(CCO)C(=O)[O-])cc1
Cc1ccc(/C(CCO)=C(/[O-])O)cc1	50.0 ± 0.6	+15.5 ± 0.6

* * *

From CC#CCC(C(=O)[O-])C(C)C
CC1=[C-]CC(C(C)C)C(=O)O1	25.1 ± 0.5	+23.1 ± 0.6
CC#CC/C(=C(/[O-])O)C(C)C	54.1 ± 0.5	+23.7 ± 0.5
C=C=C(C)O/C([O-])=C\C(C)C	56.1 ± 0.5	+37.6 ± 0.5
C=CC.CC#CC/C=C(\[O-])O	59.1 ± 0.5	+45.6 ± 0.5
C=CC(C)C.O=C=O.[C-]#CC	66.4 ± 0.4	+50.6 ± 0.5
CC#CC/C=C(/[O-])OC(C)C	100.7 ± 0.6	+34.0 ± 0.5
CC#CCC([CH-]C)C(=O)OC	101.3 ± 0.5	+72.1 ± 0.5

* * *

From CSCC(CO)C(=O)[O-]
CSC/C(CO)=C(/[O-])O	56.7 ± 0.7	+21.2 ± 0.6
CSC/C(CO)=C(\[O-])O	56.7 ± 0.6	+21.6 ± 0.6
CS/C=C/CO.O=[C-]O	69.2 ± 0.6	+57.8 ± 0.6
COC(=O)C(CO)C[S-]	75.7 ± 0.6	+16.8 ± 0.6
[CH2-]SCC(CO)C(=O)O	107.2 ± 0.6	+52.7 ± 0.6

* * *

From CS(=O)(=O)CC(S)C(=O)[O-]
CS(=O)(=O)CC([S-])C(=O)O	2.0 ± 0.7	-5.6 ± 0.7
CS(=O)([O-])=CC(S)C(=O)O	21.7 ± 0.7	+20.1 ± 0.7
CS(=O)[O-].O=C1OCC1S	44.6 ± 0.7	+29.3 ± 0.7
CS(=O)(=O)C/C(S)=C(\[O-])O	53.0 ± 0.7	+14.2 ± 0.7

* * *

From CC(C(=O)[O-])S(C)=O
C=CC(=O)O.CS[O-]	43.9 ± 0.6	+23.9 ± 0.6
C/C(=C(\[O-])O)S(C)=O	48.7 ± 0.6	+15.6 ± 0.6
COC(=O)C(C)S[O-]	63.2 ± 0.6	+24.7 ± 0.6